Calculated reaction energies (gas phase, electronic energies; products apart; closed-shell steps only; ±0.02 eV)

{"reactant": "CC(S)CCCF", "reactions_ev": [{"product": "C=CCC(C)S.F", "reaction_energy": 0.54, "type": "loss of hydrogen fluoride"}, {"product": "C=CCCCF.S", "reaction_energy": 0.96, "type": "loss of hydrogen sulfide"}, {"product": "C/C=C/CCF.S", "reaction_energy": 0.88, "type": "loss of hydrogen sulfide"}, {"product": "CC=S.CCCF", "reaction_energy": 0.95}, {"product": "FCCCCCS", "reaction_energy": 0.07}]}